Calculated barriers (gas phase, electronic energies; relative to separate molecules; machine-learned potential, ±2 kcal/mol)

Reactions of NN/C=C1\CN1.O=c1oocc1S

| product | barrier (kcal/mol) | kind |
|---|---|---|
| NN[C@H](C1=NC1)[C@@](S)(C=O)C(=O)O | 13 |  |